COC/C=C/C=O with 6 partners: lowest computed barriers found (electronic energies, gas phase; relative to separate molecules)

nitrone: COC[C@@H]1ON(C)C[C@H]1C=O, barrier 9.3 ± 0.8 kcal/mol, ΔE -28.2 ± 0.8 kcal/mol
isoprene: COC[C@@H]1CC(C)=CC[C@H]1C=O, barrier 19.4 ± 0.5 kcal/mol, ΔE -41.7 ± 0.5 kcal/mol
methylamine: CNC(O)/C=C/COC, barrier 29.7 ± 0.6 kcal/mol, ΔE -8.8 ± 0.6 kcal/mol
aniline: COC[C@@H](CC=O)[C@H]1C=CC=CC1=N, barrier 36.7 ± 1.0 kcal/mol, ΔE 5.8 ± 1.0 kcal/mol
N,N-dimethylvinylamine: COCC=C=COC(C)N(C)C, barrier 44.1 ± 0.8 kcal/mol, ΔE 8.5 ± 0.8 kcal/mol
silane: COCCC([SiH3])C=O, barrier 44.2 ± 0.6 kcal/mol, ΔE -29.1 ± 0.6 kcal/mol